Calculated relative energies of isomers, eV (electronic energies, gas phase; best shapes found; ±0.03 eV)

CC1(O)CCNC(=S)C1  0.00
CC1(O)CCN=C(S)C1  0.43
CC(C)(O)CCN=C=S  0.49
CC(=O)CC/N=C(\C)S  0.78
CC/N=C(/S)CC(C)=O  0.85

---

C=C=C1S/C(=N\C)CC1O  0.00
C=C=C1SC(NC)=CC1O  0.31
C=C=CS/C(=C\C=O)NC  0.65
C=CC(=S)C(O)C=C=NC  0.66
C=C=C(S)C(O)C=C=NC  1.43
C=C=C1S/C(=[NH+]\C)CC1[O-]  1.91

---

CC1CCCC/C1=C/Br  0.00
C=CCC(C)C(=C)CBr  0.95
C[C@H]1C[C@@H]2CC[C@@]21CBr  1.16

---

N#CCC1CCS1  0.00
CCS/C=C/C#N  0.04
N#C/C=C\CCS  0.05
N=C/C=C\CC=S  0.90
N=C=CC1CCS1  1.15
N=C=CCCC=S  1.22